Calculated barriers (gas phase, no zero-point energy; relative to separate molecules; closed-shell steps only; machine-learned potential)

# C=C(C)CCNCN
* C=C(C)CCN.C=N, barrier 238 ± 2 kJ/mol
* C=NCCC(=C)C.N, barrier 249 ± 2 kJ/mol
* C[C@@H]1C[C@@H]1CNCN, barrier 335 ± 9 kJ/mol

# O=C(O)OCPO
* OC1(O)OCPO1, barrier 171 ± 2 kJ/mol
* O=C=O.OCPO, barrier 196 ± 2 kJ/mol
* O.O=C1OCPO1, barrier 244 ± 2 kJ/mol
* O=C(O)OPCO, barrier 268 ± 2 kJ/mol
* OC1OCP(O)O1, barrier 271 ± 2 kJ/mol
* C=PO.O=C(O)O, barrier 272 ± 2 kJ/mol
* O=COCP(O)O, barrier 313 ± 2 kJ/mol

# N=C=N/C=N/N.OCC(O)CS
* N/N=C/N=C(/N)SCC(O)CO, barrier 135 ± 4 kJ/mol
* N=C(/N=C\NN)[C@@H](S)[C@@H](O)CO, barrier 158 ± 4 kJ/mol
* N/N=C/N=C(/N)OC(CO)CS, barrier 179 ± 4 kJ/mol
* N=C(/N=C\NN)C(O)(CO)CS, barrier 201 ± 4 kJ/mol
* N=C/N=C\N(N)[C@@H](O)[C@H](O)CS, barrier 237 ± 9 kJ/mol